Isomers by computed energy, kcal/mol (gas phase, no zero-point energy; best shapes found; ±0.6 kcal/mol)

CCC[C@@H]1S[C@H](C)[C@H]1C  0
CCC[C@H]1C[C@@H](S)[C@H]1C  10
C[C@@H](S)[C@@H](C)C1CCC1  11

---

C/C=C(\F)CCl  0
CC(F)/C=C\Cl  1
CC/C(F)=C/Cl  2
CC/C=C(\F)Cl  3

---

C=C(C=S)C[SiH2]Br  0
C=C1C[SiH2]SC1Br  2
SC(Br)=C1C[SiH2]C1  37
C=C(C[SiH3])C(=S)Br  37
[SiH3]CC1=C(Br)SC1  41
[SiH3]CC(=C=S)CBr  42
CC1(C(=S)Br)C[SiH2]1  42

---

CC(=O)CCS(C)(=O)=O  0
C=C(O)CCS(C)(=O)=O  12
CC(=O)CC=S(C)(=O)O  43
C=S1(=O)CCC(C)(O)O1  43
CC1(O)CC=S(C)(=O)O1  46
C=S(=O)(O)CCC(C)=O  47
C=C1CCS(C)(=O)(O)O1  52
CS1(=O)(O)CCC(=O)C1  56
CC(=O)C1CS1(C)(=O)O  74

---

C/C=C(/CCC)C(=O)OC  0
CCCOC1=CC(C)CO1  17
CC=C=C(OC)OCCC  50

---

C/N=C1/C/C(=N\C)CO1  0
C/N=C1/CC2(CN2)CO1  12
C/N=C(/CC1=NC1)OC  39